Isomers, calculated energies in eV (gas phase, no zero-point energy; best shapes found)

C=C1CC(=O)NC1C  0.00
CC1=C(C)N=C(O)C1  0.24 ± 0.02
C=C(C)C(C)N=C=O  0.47 ± 0.02
C=C1CC(O)=NC1C  0.48 ± 0.02
C=CC(=C)CC(=N)O  0.96 ± 0.02
C[C@H]1N2C(=O)C[C@]12C  1.58 ± 0.02

---

CC1=C(F)C(C)CN=C1P  0.00
C=N/C(P)=C(C)\C(F)=C\C  1.08 ± 0.03
CC=C=C(C)/C(P)=N\CF  1.55 ± 0.03

---

OCC1=CCC=C1S  0.00
OCC1=C(S)C=CC1  0.06 ± 0.02
OCC1C=CC=C1S  0.12 ± 0.02
SC1=CCCC12CO2  0.53 ± 0.02

---

CC(C)(C)CC[N+](=O)[O-]  0.00
CC(C)(C)CCON=O  0.14 ± 0.03
CC(C)(C)C/C=[N+](\[O-])O  0.48 ± 0.03

---

CCN(C(C)=O)P(C)C  0.00
CC(=O)NCCP(C)C  0.18 ± 0.03
C/C(O)=N\CCP(C)C  0.76 ± 0.03
C=C(O)NCCP(C)C  1.27 ± 0.03

---

C#CCCCC#N  0.00
C#CC1CCC1=N  0.98 ± 0.02
N=C1C=C=CCC1  1.02 ± 0.02
C#CCCC=C=N  1.20 ± 0.02
C#CCCC1C=N1  1.92 ± 0.02
C1=C2CCCC2=N1  2.28 ± 0.02

---

CC(=O)OC/N=C(/F)C=S  0.00
CC1OCN=C(F)C(=S)O1  0.31 ± 0.03
CC1OCN(C(F)=C=S)O1  2.95 ± 0.03
CC([O-])OC/N=C(\F)C#[S+]  3.92 ± 0.09
CC([O-])OC/N=C(/F)C#[S+]  4.03 ± 0.09

---

CC(=N)CC(=O)CS  0.00
C=C(N)CC(=O)CS  0.15 ± 0.02
C[C@]1(N)CC(=O)[C@@H]1S  0.37 ± 0.02
CC1=NC(O)(CS)C1  0.56 ± 0.02

---

C=CC1=NN=CCC1O  0.00
C=C=C1N=NCCC1O  0.98 ± 0.03
CC#C/N=N\CCC=O  1.60 ± 0.03

---

CC1N=C/C(=C(/N)F)O1  0.00
N[C@H](F)[C@]12CC=N[C@H]1O2  0.42 ± 0.03
C=C/N=C\C(=O)C(N)F  0.65 ± 0.03